Computed reactions, easiest found (gas phase, no zero-point energy; reactants and products apart; closed-shell steps only; machine-learned potential)

Reactant: C=CN(C#CN)SN
Product: C=CN=C=CN.N=S
Barrier: 148 ± 2 kJ/mol
Reaction energy: 115 ± 2 kJ/mol

Reactant: C=CN(C#CN)SN
Product: C=CN1[C]C(N)NS1
Barrier: 150 ± 2 kJ/mol
Reaction energy: -7 ± 2 kJ/mol

Reactant: C=CN(C#CN)SN
Product: C#C.NC=C=NSN
Barrier: 261 ± 2 kJ/mol
Reaction energy: 112 ± 2 kJ/mol

Reactant: C=C1NCC(C)SO1
Product: CC1=NCC(C)SO1
Barrier: 221 ± 3 kJ/mol
Reaction energy: -59 ± 2 kJ/mol

Reactant: C=C1NCC(C)SO1
Product: C=C=NCC(C)SO
Barrier: 269 ± 2 kJ/mol
Reaction energy: 56 ± 2 kJ/mol

Reactant: C=C1NCC(C)SO1
Product: C=CCNC(=C)OS
Barrier: 318 ± 9 kJ/mol
Reaction energy: 100 ± 2 kJ/mol

Reactant: CCC(=O)SNC
Product: CCC(=O)[NH+](C)[S-]
Barrier: 147 ± 2 kJ/mol
Reaction energy: 75 ± 2 kJ/mol

Reactant: CCC(=O)SNC
Product: C=N.CCC(O)=S
Barrier: 246 ± 2 kJ/mol
Reaction energy: 70 ± 2 kJ/mol

Reactant: CCC(=O)SNC
Product: CC=C=O.CNS
Barrier: 306 ± 2 kJ/mol
Reaction energy: 161 ± 2 kJ/mol

Reactant: CCC(=O)SNC
Product: C/C=C(/O)SNC
Barrier: 307 ± 2 kJ/mol
Reaction energy: 74 ± 2 kJ/mol

Reactant: CCC(=O)SNC
Product: C/C=C(\O)SNC
Barrier: 308 ± 2 kJ/mol
Reaction energy: 73 ± 2 kJ/mol

Reactant: CCC(=N)NN.OCC=S
Product: CCC(=N)[NH+](N)C([S-])CO
Barrier: 49 ± 3 kJ/mol
Reaction energy: 24 ± 3 kJ/mol

Reactant: C#CC(C)SCNC
Product: C=C=CC.CNC=S
Barrier: 151 ± 2 kJ/mol
Reaction energy: -5 ± 2 kJ/mol

Reactant: C#CC(C)SCNC
Product: CC=C=CSCNC
Barrier: 229 ± 2 kJ/mol
Reaction energy: -15 ± 2 kJ/mol

Reactant: C#CC(C)SCNC
Product: CC1C=CN(C)CS1
Barrier: 313 ± 2 kJ/mol
Reaction energy: -144 ± 2 kJ/mol

Reactant: C#CC(C)SCNC
Product: C=C1C(C)SCN1C
Barrier: 318 ± 2 kJ/mol
Reaction energy: -146 ± 2 kJ/mol

Reactant: C1NO[C@H]2O[C@@H]12.F[C@@]1(Br)S[C@@H]1S
Product: F[C@](S)(Br)[C@@H](S)N1C[C@@H]2O[C@@H]2O1
Barrier: 125 ± 4 kJ/mol
Reaction energy: -76 ± 4 kJ/mol

Reactant: C=C1NCOCC1CC
Product: CCC1COCN=C1C
Barrier: 253 ± 3 kJ/mol
Reaction energy: -34 ± 3 kJ/mol

Reactant: C=C1NCOCC1CC
Product: C=C(CC)C(=C)NCO
Barrier: 322 ± 3 kJ/mol
Reaction energy: 26 ± 3 kJ/mol

Reactant: C=C1NCOCC1CC
Product: [CH-]=C1[NH2+]COCC1CC
Barrier: 323 ± 3 kJ/mol
Reaction energy: 302 ± 3 kJ/mol

Reactant: C=C1NCOCC1CC
Product: C=O.CCC1CCC1=N
Barrier: 379 ± 9 kJ/mol
Reaction energy: 109 ± 3 kJ/mol

Reactant: C=C=CC#CS.O=C1C=NC1F
Product: C=C=CC(=C=S)[C@H]1N[C@H](F)C1=O
Barrier: 3 ± 4 kJ/mol
Reaction energy: -170 ± 4 kJ/mol

Reactant: C=C=CC#CS.O=C1C=NC1F
Product: C=C=CC(=C=S)[C@]1(O)C=N[C@@H]1F
Barrier: 68 ± 4 kJ/mol
Reaction energy: -129 ± 4 kJ/mol

Reactant: C=C=CC#CS.O=C1C=NC1F
Product: O=C1C(F)=NC1C/C=C\C#CS
Barrier: 144 ± 4 kJ/mol
Reaction energy: -193 ± 4 kJ/mol